Computed reactions, easiest found (gas phase, electronic energies; reactants and products apart; closed-shell steps only; from a machine-learned potential, ±3 kJ/mol)

Reactant: C/C=C/[C@@](C)(NC)[C@H](C)F
Product: C=CC(C)(/C=C/C)NC.F
Barrier: 240 kJ/mol
Reaction energy: 78 kJ/mol

Reactant: C/C=C/[C@@](C)(NC)[C@H](C)F
Product: C=CF.CC/C=C(\C)NC
Barrier: 264 kJ/mol
Reaction energy: 103 kJ/mol

Reactant: C/C=C/[C@@](C)(NC)[C@H](C)F
Product: C=C(NC)C(C)F.C=CC
Barrier: 393 kJ/mol
Reaction energy: 81 kJ/mol

Reactant: C/C=C/[C@@](C)(NC)[C@H](C)F
Product: C[C@H]1CN[C@@](C)([C@H](C)F)C1
Barrier: 397 kJ/mol
Reaction energy: -79 kJ/mol


Reactant: COC[C@@]1(O)C(=S)[C@@H](C)[C@@H]1C
Product: COC[C@@]1(O)C(S)=C(C)[C@@H]1C
Barrier: 230 kJ/mol
Reaction energy: 3 kJ/mol

Reactant: COC[C@@]1(O)C(=S)[C@@H](C)[C@@H]1C
Product: CC[C@H](C)[C@]1(COC)OC1=S
Barrier: 351 kJ/mol
Reaction energy: 31 kJ/mol

Reactant: COC[C@@]1(O)C(=S)[C@@H](C)[C@@H]1C
Product: COC.C[C@@H]1C(=O)C(=S)[C@H]1C
Barrier: 415 kJ/mol
Reaction energy: 72 kJ/mol


Reactant: C/C=C/OC(=O)C(C)(N)S
Product: C/C=C/OC(=O)C(C)([NH3+])[S-]
Barrier: 120 kJ/mol
Reaction energy: 75 kJ/mol


Reactant: C/C=C\SP.NN1COC1S
Product: CC[C@@H](SP)S[C@@H]1OCN1N
Barrier: 155 kJ/mol
Reaction energy: -89 kJ/mol

Reactant: C/C=C\SP.NN1COC1S
Product: CC[C@@H](SP)S[C@H]1OCN1N
Barrier: 168 kJ/mol
Reaction energy: -89 kJ/mol

Reactant: C/C=C\SP.NN1COC1S
Product: C[C@@H](CSP)NN1CO[C@H]1S
Barrier: 236 kJ/mol
Reaction energy: -77 kJ/mol